Computed reactions and their energies (electronic energies, gas phase; products apart, ions in contact; ±0.5 kcal/mol)

Reactant: C[C@@H]1CC[C@]1(CC#N)C(=N)F
Product: C[C@@H]1CC[C@@]1(C#N)CC#N.F
Reaction energy: 6 kcal/mol


Reactant: C#CC/N=C(/[O-])O
Product: [CH-]=C(O)CN=C=O
Reaction energy: 20 kcal/mol

Reactant: C#CC/N=C(/[O-])O
Product: O=C=NC/[C-]=C\O
Reaction energy: 27 kcal/mol


Reactant: C=C(PF)C1CC1
Product: C/C(=P/F)C1CC1
Reaction energy: -8 kcal/mol

Reactant: C=C(PF)C1CC1
Product: C=C1C2CC[PH]12F
Reaction energy: 20 kcal/mol

Reactant: C=C(PF)C1CC1
Product: FPC1=CCCC1
Reaction energy: -24 kcal/mol

Reactant: C=C(PF)C1CC1
Product: FP1CC1C1CC1
Reaction energy: -5 kcal/mol

Reactant: C=C(PF)C1CC1
Product: C=C1C(CC)P1F
Reaction energy: -3 kcal/mol

Reactant: C=C(PF)C1CC1
Product: C=CCC(=C)PF
Reaction energy: -4 kcal/mol

Reactant: C=C(PF)C1CC1
Product: C1CC1.C=C=PF
Reaction energy: 32 kcal/mol


Reactant: CCSC1=N[C@@H](Br)CC[C@@H]1C
Product: Br.CCSC1=C(C)CCC=N1
Reaction energy: 23 kcal/mol

Reactant: CCSC1=N[C@@H](Br)CC[C@@H]1C
Product: C=C.C[C@H]1CC[C@H](Br)NC1=S
Reaction energy: 19 kcal/mol

Reactant: CCSC1=N[C@@H](Br)CC[C@@H]1C
Product: CCN1C(=S)[C@@H](C)CC[C@@H]1Br
Reaction energy: -4 kcal/mol

Reactant: CCSC1=N[C@@H](Br)CC[C@@H]1C
Product: C.CCSC1=CCCC(Br)=N1
Reaction energy: 23 kcal/mol

Reactant: CCSC1=N[C@@H](Br)CC[C@@H]1C
Product: CCSC1=[NH+]C=CCC1C.[Br-]
Reaction energy: 6 kcal/mol

Reactant: CCSC1=N[C@@H](Br)CC[C@@H]1C
Product: CCSC(/N=C/Br)=C(\C)CC
Reaction energy: 24 kcal/mol